Computed reactions, easiest found (gas phase, electronic energies; products apart)

reaction, barrier, reaction energy (kcal/mol)
CC1[BH-]2[NH2+]C21C >> C/C=C(/C)BN  19.2 ± 0.4  -52.7 ± 0.4
CC1[BH-]2[NH2+]C21C >> CCC1(C)BN1  58.9 ± 0.4  -16.3 ± 0.4
C=C=NSN=C >> C=NSCC#N  27.4 ± 0.5  -27.5 ± 0.4
NC1=CCC2=C(CC2)C1 >> C=C1CC=C(N)CC1=C  36.0 ± 0.6  -7.1 ± 0.6
NC1=CCC2=C(CC2)C1 >> N=C1CCC2=C(CC2)C1  64.9 ± 0.6  -1.4 ± 0.6
NC1=CCC2=C(CC2)C1 >> N[C@@]12C=C[C@H]3CC[C@]31C2  65.6 ± 0.7  15.3 ± 0.6
NC1=CCC2=C(CC2)C1 >> N[C@@]12CCC3=CC[C@]31C2  79.7 ± 0.7  28.8 ± 0.6
NC1=CCC2=C(CC2)C1 >> N[C@@H]1CC2=CC[C@]23C[C@H]13  87.2 ± 0.7  29.5 ± 0.6
NC1=CCC2=C(CC2)C1 >> N=C1C[C@@H]2CC[C@]23C[C@H]13  89.0 ± 0.7  25.4 ± 0.6
S=NC1CCCCO1 >> O=CCCC/C=N\S  32.8 ± 2.1  -13.6 ± 2.1
S=NC1CCCCO1 >> S/N=C1\CCCCO1  49.8 ± 2.1  -21.7 ± 2.1
S=NC1CCCCO1 >> C=CCCC(O)N=S  81.3 ± 2.1  8.9 ± 2.1
S=NC1CCCCO1 >> C=O.[S-][N+]1=CCCC1  85.0 ± 2.1  5.4 ± 2.1